Lowest calculated barriers found (gas phase, electronic energies; relative to separate molecules; ±2 kJ/mol)

# C#CCC=C=C.Cl
1. C#CC/C=C(/C)Cl; energy change -138 kJ/mol   barrier 150 kJ/mol
2. C#CCCC(=C)Cl; energy change -133 kJ/mol   barrier 165 kJ/mol
3. C=C=CCC(=C)Cl; energy change -134 kJ/mol   barrier 166 kJ/mol
4. C#CCC(Cl)C=C; energy change -125 kJ/mol   barrier 178 kJ/mol
5. C#CC/C=C/CCl; energy change -125 kJ/mol   barrier 195 kJ/mol
6. C=C=CC/C=C/Cl; energy change -125 kJ/mol   barrier 195 kJ/mol
7. C#CC/C=C\CCl; energy change -117 kJ/mol   barrier 196 kJ/mol


# C/N=N/C1=CS1.CCSP(C)O
1. CCSP(O)CC1S/C1=N/NC; energy change -199 kJ/mol   barrier 184 kJ/mol


# C=C=CC(=O)OC.C=[N+](C)[O-]
1. C=C1ON(C)CC1C(=O)OC; energy change -190 kJ/mol   barrier 36 kJ/mol
2. COC(=O)/C=C1\CCN(C)O1; energy change -220 kJ/mol   barrier 51 kJ/mol
3. COC(=O)/C=C1/CON(C)C1; energy change -185 kJ/mol   barrier 63 kJ/mol


# C=C=CCCl.C=P
1. C=C(/C=C/Cl)PC; energy change -182 kJ/mol   barrier 50 kJ/mol
2. CPCC#CCCl; energy change -125 kJ/mol   barrier 65 kJ/mol
3. C#CC(CCl)PC; energy change -117 kJ/mol   barrier 67 kJ/mol
4. PCCC#CCCl; energy change -103 kJ/mol   barrier 87 kJ/mol